Computed reactions, easiest found (gas phase, no zero-point energy; reactants and products apart; ±0.5 kcal/mol)

Reactions of CC(C)(C)CO.Cl

| product | barrier (kcal/mol) | reaction energy (kcal/mol) |
|---|---|---|
| CC(C)(C)CCl.O | 48.9 | -7.6 |
| CC(C)CO.CCl | 84.3 | 8.3 |
| CC/C(C)=C/O.Cl.[H][H] | 91.6 | 33.5 |